Calculated start, saddle point and product (gas phase, electronic energies; ±3 kJ/mol)

C=C1C=C(C)C(=O)SN1 → C=C1C=C(C)C(=O)[NH+]1[S-] ([1,2] shift of a group)

16
reactant, positions in Å
C 2.58 -0.75 -0.65
C 1.26 -0.78 -0.40
C 0.54 0.36 0.15
C -0.80 0.49 0.21
C -1.47 1.66 0.85
C -1.71 -0.46 -0.48
O -2.89 -0.24 -0.63
S -1.00 -1.88 -1.28
N 0.55 -2.01 -0.58
H 3.15 0.14 -0.44
H 3.08 -1.62 -1.05
H 1.16 1.17 0.53
H -2.12 1.34 1.66
H -2.10 2.18 0.13
H -0.73 2.36 1.24
H 0.47 -2.50 0.31

16
transition state, 128 kJ/mol above the reactant
C 2.48 -1.11 0.03
C 1.21 -0.71 -0.08
C 0.67 0.63 0.10
C -0.67 0.67 0.07
C -1.56 1.86 0.19
C -1.33 -0.66 -0.08
O -2.27 -1.10 0.52
S -0.78 -1.40 -1.86
N 0.13 -1.59 -0.34
H 3.25 -0.40 0.29
H 2.76 -2.14 -0.13
H 1.30 1.50 0.20
H -2.27 1.71 1.00
H -2.14 1.98 -0.73
H -0.99 2.76 0.37
H 0.19 -2.54 -0.00

16
product, 82 kJ/mol relative to the reactant
C 2.40 -1.13 -0.28
C 1.16 -0.65 -0.19
C 0.68 0.69 0.11
C -0.66 0.73 0.22
C -1.57 1.86 0.49
C -1.17 -0.65 0.11
O -2.21 -1.13 0.43
S -0.37 -1.75 -2.18
N -0.03 -1.47 -0.40
H 3.24 -0.47 -0.11
H 2.58 -2.15 -0.56
H 1.35 1.53 0.20
H -2.22 1.64 1.33
H -2.22 2.03 -0.38
H -1.01 2.77 0.69
H 0.01 -2.37 0.07

Bond lengths, start to saddle to product (Å; atoms in order): C6–S8 1.77, 2.00, 2.67; C6–N9 2.74, 1.75, 1.49